Calculated relative energies of isomers, kcal/mol (gas phase, no zero-point energy; best shapes found; ±0.3 kcal/mol)

| isomer | energy |
|---|---|
| CC(=O)CF | 0.0 |
| CC(F)C=O | 3.5 |
| C=CC(O)F | 7.5 |
| C[C@H]1O[C@@H]1F | 19.0 |

| isomer | energy |
|---|---|
| CCN/C(C#N)=C(\C)O | 0.0 |
| CCNC(=C=N)C(C)=O | 16.3 |
| C=C(O)C(=C=N)NCC | 32.2 |
| CC/N=C1\C(=N)C1(C)O | 55.3 |